Easiest reactions found, calculated (electronic energies, gas phase; reactants and products apart; closed-shell steps only)

Reactant: C#CC/C=C/C(=O)OCCO
Product: C#CC/C=C/C1(O)OCCO1
Barrier: 47.7 ± 0.4 kcal/mol
Reaction energy: +10.8 ± 0.4 kcal/mol

Reactant: C#CC/C=C/C(=O)OCCO
Product: C#CCC(C=C=O)OCCO
Barrier: 65.0 ± 0.5 kcal/mol
Reaction energy: +26.2 ± 0.4 kcal/mol

Reactant: C#CC/C=C/C(=O)OCCO
Product: O=C(OCCO)C1C=CC=C1
Barrier: 69.2 ± 0.4 kcal/mol
Reaction energy: -29.9 ± 0.4 kcal/mol

Reactant: C#CC/C=C/C(=O)OCCO
Product: C#CC(=O)OCCO.C=C=C
Barrier: 76.9 ± 0.4 kcal/mol
Reaction energy: +46.0 ± 0.4 kcal/mol

Reactant: C#CC/C=C/C(=O)OCCO
Product: C#CC/C=C/C(=O)OC.C=O
Barrier: 98.5 ± 0.4 kcal/mol
Reaction energy: +21.0 ± 0.4 kcal/mol

Reactant: COC(=O)/C=C\Cc1ccccc1
Product: CO.O=C=C/C=C\c1ccccc1
Barrier: 59.5 ± 0.5 kcal/mol
Reaction energy: +37.1 ± 0.5 kcal/mol

Reactant: CO/C=C\C(=O)OC
Product: COC(=CC=O)OC
Barrier: 62.6 ± 0.3 kcal/mol
Reaction energy: +11.3 ± 0.3 kcal/mol

Reactant: CO/C=C\C(=O)OC
Product: C=O.COCC=C=O
Barrier: 68.7 ± 0.3 kcal/mol
Reaction energy: +36.9 ± 0.3 kcal/mol

Reactant: CO/C=C\C(=O)OC
Product: CO/C(O)=C/C1CO1
Barrier: 72.8 ± 0.3 kcal/mol
Reaction energy: +25.1 ± 0.3 kcal/mol

Reactant: CO/C=C\C(=O)OC
Product: COC1COC(=O)C1
Barrier: 101.5 ± 0.3 kcal/mol
Reaction energy: -15.4 ± 0.3 kcal/mol

Reactant: CC(F)C=O.CC1CN1O
Product: C[C@H](F)[C@@H](O)ON1C[C@H]1C
Barrier: 36.5 ± 0.7 kcal/mol
Reaction energy: -15.7 ± 0.7 kcal/mol

Reactant: OC12NOC1=CO2
Product: O=CC1=C(O)NO1
Barrier: 6.8 ± 0.5 kcal/mol
Reaction energy: -55.8 ± 0.5 kcal/mol

Reactant: OC12NOC1=CO2
Product: N=C(O)C(=O)C=O
Barrier: 12.5 ± 2.1 kcal/mol
Reaction energy: -118.7 ± 0.5 kcal/mol

Reactant: C=C(C)/C=C\C(=O)OC
Product: COC1=CC=C(C)CO1
Barrier: 30.6 ± 0.4 kcal/mol
Reaction energy: +10.6 ± 0.4 kcal/mol

Reactant: C=C(C)/C=C\C(=O)OC
Product: COC/C(C)=C\C=C=O
Barrier: 46.5 ± 0.4 kcal/mol
Reaction energy: +23.1 ± 0.4 kcal/mol

Reactant: C=C(C)/C=C\C(=O)OC
Product: COC1=C[C@H]2C[C@@]2(C)O1
Barrier: 58.0 ± 0.5 kcal/mol
Reaction energy: +22.6 ± 0.4 kcal/mol

Reactant: NC1(OBr)OSC(=O)O1
Product: NC(=O)OSC(=O)OBr
Barrier: 38.4 ± 0.7 kcal/mol
Reaction energy: -15.2 ± 0.6 kcal/mol

Reactant: NC1(OBr)OSC(=O)O1
Product: N=c1osc(=O)o1.OBr
Barrier: 48.5 ± 0.6 kcal/mol
Reaction energy: +17.9 ± 0.6 kcal/mol

Reactant: C/C=C1/C[C@H](C)N[C@H]1S
Product: C/C=C1/C[C@H](C)[NH2+][C@H]1[S-]
Barrier: 29.9 ± 0.6 kcal/mol
Reaction energy: +19.4 ± 0.6 kcal/mol

Reactant: C/C=C1/C[C@H](C)N[C@H]1S
Product: C/C=C1\C=NC(C)C1.S
Barrier: 33.0 ± 0.6 kcal/mol
Reaction energy: +11.6 ± 0.6 kcal/mol

Reactant: C/C=C1/C[C@H](C)N[C@H]1S
Product: C/C=C/CC(C)NC=S
Barrier: 71.3 ± 0.7 kcal/mol
Reaction energy: +0.1 ± 0.6 kcal/mol

Reactant: C=C(C)/C=C\C(=O)OCC
Product: CCOC1=CC=C(C)CO1
Barrier: 30.3 ± 0.4 kcal/mol
Reaction energy: +11.3 ± 0.4 kcal/mol

Reactant: C=C(C)/C=C\C(=O)OCC
Product: CCOC(=O)C1C=C(C)C1
Barrier: 41.0 ± 0.4 kcal/mol
Reaction energy: +5.6 ± 0.4 kcal/mol

Reactant: C=CN/C(C)=C(/C)CO
Product: C/C=N/C(C)=C(/C)CO
Barrier: 63.6 ± 0.7 kcal/mol
Reaction energy: -5.4 ± 0.6 kcal/mol

Reactant: C=CN/C(C)=C(/C)CO
Product: C=CN[C@H](C)[C@]1(C)CO1
Barrier: 76.4 ± 0.6 kcal/mol
Reaction energy: +10.8 ± 0.6 kcal/mol

Reactant: COC(=O)/C=C\CC(=O)O
Product: C=CCC(=O)OC.O=C=O
Barrier: 46.3 ± 0.4 kcal/mol
Reaction energy: -2.1 ± 0.4 kcal/mol

Reactant: FC1=C=NNC1.NCOC1=NC1
Product: C=N.Fc1cn[nH]c1.O=C1CN1
Barrier: -0.8 ± 0.9 kcal/mol
Reaction energy: -68.8 ± 0.8 kcal/mol